Lowest calculated barriers found (gas phase, electronic energies; reactants and products apart; closed-shell steps only)

{
 "reactant": "CB(S)C=O.CCCC(=O)Cl",
 "reactions_kj_mol": [
  {
   "product": "CCCC(Cl)OB(C)S.[C-]#[O+]",
   "barrier": 57,
   "reaction_energy": -163,
   "error": 3
  },
  {
   "product": "CCCC(=O)SB(C)C=O.Cl",
   "barrier": 149,
   "reaction_energy": 14,
   "error": 3
  }
 ]
}

{
 "reactant": "CN(O)C(=O)C(F)=C=CN",
 "reactions_kj_mol": [
  {
   "product": "C=[N+]([O-])/C(O)=C(F)\\C=C\\N",
   "barrier": 155,
   "reaction_energy": 13,
   "error": 3
  },
  {
   "product": "CN(O)C(=O)/C(F)=C\\C=N",
   "barrier": 194,
   "reaction_energy": -69,
   "error": 3,
   "type": "[1,3] hydrogen shift"
  },
  {
   "product": "C[NH+](O)/C([O-])=C(/F)C#CN",
   "barrier": 207,
   "reaction_energy": 116,
   "error": 3,
   "type": "[1,5] hydrogen shift"
  },
  {
   "product": "C=[N+]([O-])/C(O)=C(F)/C=C\\N",
   "barrier": 245,
   "reaction_energy": -3,
   "error": 3
  },
  {
   "product": "CN(O)/C(O)=C(\\F)C1=CN1",
   "barrier": 263,
   "reaction_energy": 235,
   "error": 3
  },
  {
   "product": "Cn1oc(CN)c(F)c1=O",
   "barrier": 265,
   "reaction_energy": -108,
   "error": 3
  },
  {
   "product": "C=NC(=O)C(F)=C=CN.O",
   "barrier": 286,
   "reaction_energy": -59,
   "error": 3,
   "type": "loss of water"
  }
 ]
}

{
 "reactant": "CCC1CCCSS1",
 "reactions_kj_mol": [
  {
   "product": "C=CCC(CC)[SH]=S",
   "barrier": 234,
   "reaction_energy": 158,
   "error": 2
  },
  {
   "product": "CCC(S)CCC=S",
   "barrier": 290,
   "reaction_energy": 103,
   "error": 9
  },
  {
   "product": "CC/C=C/CCSS",
   "barrier": 307,
   "reaction_energy": 86,
   "error": 2
  },
  {
   "product": "C=CCC(CC)SS",
   "barrier": 331,
   "reaction_energy": 92,
   "error": 9
  },
  {
   "product": "CC[C@H]1C[C@@H](C)SS1",
   "barrier": 379,
   "reaction_energy": 12,
   "error": 2
  }
 ]
}